Isomers by computed energy, kJ/mol (electronic energies, gas phase; best shapes found; ±3 kJ/mol)

CC(Br)OCC=O  0
CC(Br)O/C=C/O  41
C[C@@H]1O[C@@H]1[C@H](O)Br  51

C/N=C/C1C=CC(=O)O1  0
C/[N+]([O-])=C/c1ccco1  164
CN1C=C(/C=C\C=O)O1  306
[CH2-]/[N+](O)=C/c1ccco1  315
C[NH+]([O-])[C]c1ccco1  508

CCC(=C=O)/N=N\C1CO1  0
CCOC1=C=NN=COC1  33
CCOC=C=N/N=C1/CO1  100
CCOC#C/N=N\C1CO1  164

C[C@@H]1CS[C@@H](C)[C@H]1O  0
CCCSC(C)C=O  47
CCSCC(C)C=O  49
C=C[C@@H](O)[C@H](C)CS  86